Isomers, calculated energies in kJ/mol (gas phase, electronic energies; best shapes found; machine-learned potential, ±2 kJ/mol)

N#CC1[C]N(O)CC1 < CCN(O)C#CC#N < CC1C(=C=C=N)N1O
0, 42, 184

C/C=C(/C)C(=N)N(C)C < C/C=C(\C)C(=N)N(C)C < C=C/C(C)=C(\N)N(C)C
0, 8, 50

O=C(Cl)CSN/C(O)=N/O < OC1=NSCC(O)(Cl)N1O < O=C(Cl)CS/N=C(/O)NO
0, 18, 28

O=C=C1BCC1=O < O=C=C=CC1BO1 < O=C=C1B[C@@H]2O[C@H]12
0, 111, 181

C/C=C1/N=C(CC)CC1C < CCC1=CC(C)C(CC)=N1 < CCC1=N[C@@]2(CC)C[C@H]2C1
0, 4, 44

N/N=C1/CCC=N1 < N/N=C1\CCC=N1 < N=NC1=NCCC1 < C=CCN=C=NN
0, 9, 45, 143

CC(=S)P(O)CN < C=C(S)P(O)CN < C/C=[S+]/P([O-])CN
0, 20, 72

CC(C)[C@@H](Cl)[Si@@H](C)Cl < CC(C)C(C)(Cl)[SiH2]Cl < C[SiH2]C(Cl)(Cl)C(C)C
0, 43, 170

CSc1coc(C)c1C < C=C1OCC(SC)=C1C < CC1=C2SC[C@@H]2O[C@H]1C < C=[S+][C-]1COC(C)=C1C
0, 50, 112, 178

C[C@@H]1C=CN[C@H]1O < CC(C=O)/C=C\N < C/C(=C/O)CC=N < CC(/C=C\N)=C\O < C[C@@H]1[C@H](O)[C@@H]1C=N
0, 16, 43, 51, 83